Ring closure (ring of 6), calculated (gas phase, no zero-point energy)

barrier, reaction energy in kcal/mol
C=C(CCS)/N=C\C=O → SCCC1=NC=COC1: 25 ± 1, -9 ± 1
C=C=C(O)/C(N)=C(/C)C=C → C=C1CC=C(C)C(N)=C1O: 19 ± 1, -40 ± 1
CC=C=N/C=C\C(C)=C/C → C/C=C1\N=CC=C(C)C1C: 18 ± 1, -34 ± 1
C=CC(=C=C=C=O)C#N → N#CC1=CCC(=O)C#C1: 35 ± 1, 10 ± 1
C=CC(=O)N(C)C=C → C[N+]1=CCCC=C1[O-]: 52 ± 2, 15 ± 1